Substituent effects on [R][SiH2]Cl with methylamine, computed (gas phase, electronic energies; relative to separate molecules; lowest routes found)

R = phenyl: CN.Cl[SiH2]c1ccccc1 → CN[SiH](Cl)c1ccccc1.[H][H]

barrier, kJ/mol
CN.Cl[SiH2]c1ccc(Cl)cc1 → CN[SiH](Cl)c1ccc(Cl)cc1.[H][H]: 147 ± 3
CN.Cl[SiH2]c1ccccc1 → CN[SiH](Cl)c1ccccc1.[H][H]: 152 ± 3
CN.CO[SiH2]Cl → CN[SiH](Cl)OC.[H][H]: 154 ± 2
CN.[SiH3][SiH2]Cl → CN[SiH]([SiH3])Cl.[H][H]: 168 ± 1
CC(C)(C)[SiH2]Cl.CN → CN[SiH](Cl)C(C)(C)C.[H][H]: 177 ± 2